Computed reactions, easiest found (gas phase, no zero-point energy; products apart; ±3 kJ/mol)

reaction, barrier, reaction energy (kJ/mol)
NC(=O)C1C=CC=CC1=O>>N=C=O.Oc1ccccc1  119  -3
NC(=O)C1C=CC=CC1=O>>NC(=O)/C=C/C=C\C=C=O  157  101
NC(=O)C1C=CC=CC1=O>>N=C(O)C1C=CC=CC1=O  201  62
NC(=O)C1C=CC=CC1=O>>N=C=O.O=C1C=CCC=C1  221  69
NC(=O)C1C=CC=CC1=O>>N[C@]12O[C@@H]3C=C[C@H]1[C@H]2C3=O  244  152